Computed reactions and barriers (electronic energies, gas phase; reactants and products apart; closed-shell steps only; machine-learned potential)

reactant: CSN(C)[N:2](C(C)=[C:3]=O)[O:1]C
product: CSN(C)/[N:2]=C(\C)[C:3](=O)[O:1]C
bonds: broken O1-N2; formed O1-C3
reaction energy: -62.6 ± 0.8 kcal/mol
barrier: 14.2 ± 0.8 kcal/mol

reactant: CSN(C)[N:2](C(C)=[C:3]=O)[O:1]C
product: CSN(C)/[N:2]=C(/C)[C:3](=O)[O:1]C
bonds: broken O1-N2; formed O1-C3
reaction energy: -61.6 ± 0.8 kcal/mol
barrier: 14.6 ± 0.8 kcal/mol

reactant: CSN(C)[N:3](C(C)=[C:4]=O)[O:2][CH3:1]
product: CSN(C)/[N:3]=C(\C)[CH:4]=O.[CH2:1]=[O:2]
bonds: broken C1-H5, O2-N3; formed C4-H5
reaction energy: -32.4 ± 0.8 kcal/mol
barrier: 30.2 ± 0.8 kcal/mol

reactant: CON(C(C)=C=O)[N:1](C)[S:2][CH3:3]
product: CON(C(C)=C=O)[NH:1]C.[S:2]=[CH2:3]
bonds: broken N1-S2, C3-H4; formed N1-H4
reaction energy: 18.3 ± 0.8 kcal/mol
barrier: 57.1 ± 0.8 kcal/mol

reactant: CS[N:5](C)[N:3](C(C)=[C:4]=O)[O:2][CH3:1]
product: CC1=[N:3][O:2][C:4]1=O.CS[N:5](C)[CH3:1]
bonds: broken C1-O2, N3-N5; formed C1-N5, O2-C4
reaction energy: -19.6 ± 0.8 kcal/mol
barrier: 75.0 ± 0.8 kcal/mol

reactant: CS[N:4](C)[N:3](C(C)=C=O)[O:2][CH3:1]
product: CC(=C=O)[N:3]=[O:2].CS[N:4](C)[CH3:1]
bonds: broken C1-O2, N3-N4; formed C1-N4
reaction energy: -4.6 ± 0.8 kcal/mol
barrier: 78.5 ± 0.8 kcal/mol

reactant: CSC1=CC[O:1][CH:2]1[CH3:3]
product: CS/C(=C/C[OH:1])[CH:2]=[CH2:3]
bonds: broken O1-C2, C3-H4; formed O1-H4
reaction energy: 11.1 ± 0.6 kcal/mol
barrier: 67.3 ± 0.6 kcal/mol

reactant: CSC1=[CH:1][CH2:2][O:3][CH:4]1C
product: CS/C([CH2:1][CH:2]=[O:3])=[CH:4]/C
bonds: broken C2-H5, O3-C4; formed C1-H5
reaction energy: -0.9 ± 0.6 kcal/mol
barrier: 72.3 ± 2.1 kcal/mol

reactant: CSC1=C[CH2:1]O[CH:2]1[CH3:3]
product: CSc1c[cH:1]o[cH:2]1.[CH4:3]
bonds: broken C1-H4, C2-C3; formed C3-H4
reaction energy: 3.2 ± 0.6 kcal/mol
barrier: 73.2 ± 0.6 kcal/mol

reactant: CS[C:1]1=[CH:2]CO[CH:3]1C
product: CS[C@H:1]1[C@@H:2]2CO[C@:3]12C
bonds: broken C3-H4; formed C1-H4, C2-C3
reaction energy: 30.0 ± 0.6 kcal/mol
barrier: 76.7 ± 0.6 kcal/mol

reactant: C[CH:3](/N=[CH:4]\F)[CH2:2][CH3:1]
product: C/[CH:3]=N/[CH2:4]F.[CH2:1]=[CH2:2]
bonds: broken C1-H5, C2-C3; formed C4-H5
reaction energy: 29.9 ± 0.5 kcal/mol
barrier: 60.5 ± 0.5 kcal/mol

reactant: C[CH:3](/N=[CH:4]\F)[CH2:2][CH3:1]
product: C/[CH:3]=N\[CH2:4]F.[CH2:1]=[CH2:2]
bonds: broken C1-H5, C2-C3; formed C4-H5
reaction energy: 34.8 ± 0.5 kcal/mol
barrier: 65.0 ± 0.5 kcal/mol

reactant: CC(C[CH3:1])/N=[CH:2]\[F:3]
product: CC1C[CH2:1][CH:2]=N1.[FH:3]
bonds: broken C1-H4, C2-F3; formed C1-C2, F3-H4
reaction energy: -0.1 ± 0.5 kcal/mol
barrier: 72.8 ± 0.5 kcal/mol

reactant: CC[CH:1]([CH3:2])/[N:3]=C\F
product: CC[CH:1]=[CH2:2].FC=[NH:3]
bonds: broken C1-N3, C2-H4; formed N3-H4
reaction energy: 21.9 ± 0.5 kcal/mol
barrier: 77.5 ± 0.5 kcal/mol

reactant: CC(/N=[CH:2]\[F:3])[CH2:1]C
product: C[C@@H]1N=[CH:2][C@H:1]1C.[FH:3]
bonds: broken C1-H4, C2-F3; formed C1-C2, F3-H4
reaction energy: 23.4 ± 0.5 kcal/mol
barrier: 92.5 ± 0.5 kcal/mol

reactant: CC=[C:1]=N/C(=C\[NH:2]CC)CC
product: C\C=[CH:1]/N=C(\C=[N:2]\CC)CC
bonds: broken N2-H3; formed C1-H3
reaction energy: -9.6 ± 0.8 kcal/mol
barrier: 29.3 ± 0.8 kcal/mol

reactant: C[N:1](C=[O:2])[CH2:3][PH2:4]
product: C/[N:1]=C/[OH:2].[CH2:3]=[PH:4]
bonds: broken N1-C3, P4-H5; formed O2-H5
reaction energy: 31.1 ± 0.4 kcal/mol
barrier: 47.0 ± 0.4 kcal/mol

reactant: C[N:1](C=O)[CH2:2][PH2:3]
product: C[NH:1]C=O.[CH2:2]=[PH:3]
bonds: broken N1-C2, P3-H4; formed N1-H4
reaction energy: 19.5 ± 0.4 kcal/mol
barrier: 58.3 ± 0.4 kcal/mol

reactant: C[N:1](C=[O:2])[CH2:3][PH2:4]
product: C/[N:1]=C\[OH:2].[CH2:3]=[PH:4]
bonds: broken N1-C3, P4-H5; formed O2-H5
reaction energy: 34.6 ± 0.4 kcal/mol
barrier: 63.0 ± 0.4 kcal/mol

reactant: PC[N:2](C=[O:3])[CH3:1]
product: PC/[N:2]=C/[O:3][CH3:1]
bonds: broken C1-N2; formed C1-O3
reaction energy: 17.4 ± 0.4 kcal/mol
barrier: 73.9 ± 0.5 kcal/mol

reactant: CN(C[PH2:3])[CH:1]=[O:2]
product: CN1C[PH:3][O:2][CH2:1]1
bonds: broken P3-H4; formed C1-H4, O2-P3
reaction energy: 0.6 ± 0.4 kcal/mol
barrier: 79.4 ± 0.4 kcal/mol

reactant: CC1C[S:1][N:2]([NH2:3])CN1
product: CC(C[SH:1])NC[N:2]=[NH:3]
bonds: broken S1-N2, N3-H4; formed S1-H4
reaction energy: 8.9 ± 0.6 kcal/mol
barrier: 55.1 ± 2.1 kcal/mol

reactant: CC1C[S:1][N:2]([NH2:3])[CH2:4]N1
product: CC(C[SH:1])N/[CH:4]=[N:2]\[NH2:3]
bonds: broken S1-N2, N3-H5, C4-H6; formed S1-H5, N3-H6
reaction energy: -5.6 ± 0.6 kcal/mol
barrier: 76.3 ± 0.6 kcal/mol

reactant: NN1C[NH:3][CH:2]([CH3:1])CS1
product: NN1C[N:3]=[CH:2]CS1.[CH4:1]
bonds: broken C1-C2, N3-H4; formed C1-H4
reaction energy: 21.4 ± 0.6 kcal/mol
barrier: 91.4 ± 2.1 kcal/mol

reactant: C[C@]1(N)CN=N[C@:1]2(F)[O:2][N:3]=[C:4]12
product: CC(N)(C/N=N\[C:1](F)=[O:2])[C:4]#[N:3]
bonds: broken C1-C4, O2-N3
reaction energy: -60.2 ± 0.8 kcal/mol
barrier: 27.5 ± 2.2 kcal/mol

reactant: C[C@]1(N)CN=N[C@@:1]2(F)C1=N[O:2]2
product: CC1(N)CN=N[C:1](F)=C1N=[O:2]
bonds: broken C1-O2
reaction energy: -2.3 ± 2.1 kcal/mol
barrier: 38.1 ± 0.8 kcal/mol

reactant: C[C@@]1(N)C2=NO[C@@:2]2([F:3])N=N[CH2:1]1
product: CC1(N)C2=NO[C:2]2=NN=[CH:1]1.[FH:3]
bonds: broken C1-H4, C2-F3; formed F3-H4
reaction energy: 10.9 ± 0.8 kcal/mol
barrier: 62.8 ± 0.8 kcal/mol

reactant: C=N[C@@]1(C(=O)F)CC[C@H:1]([OH:2])[NH:3]1
product: C=NC(CC[CH:1]=[O:2])(C(=O)F)[NH2:3]
bonds: broken C1-N3, O2-H4; formed N3-H4
reaction energy: 4.0 ± 0.8 kcal/mol
barrier: 49.1 ± 0.8 kcal/mol

reactant: C=N[C@@]1([C:1](F)=[O:2])CC[C@H]([OH:3])N1
product: C=N[C@@]12CC[C@@H](N1)[O:3][C@:1]2(F)[OH:2]
bonds: broken O3-H4; formed C1-O3, O2-H4
reaction energy: 1.2 ± 0.8 kcal/mol
barrier: 50.5 ± 0.8 kcal/mol

reactant: C=N[C@@]1(C(=O)F)CC[C@H:1]([OH:2])[NH:3]1
product: C=NC1(C(=O)F)CC[CH:1]=[N:3]1.[OH2:2]
bonds: broken C1-O2, N3-H4; formed O2-H4
reaction energy: 9.2 ± 0.8 kcal/mol
barrier: 56.0 ± 0.8 kcal/mol

reactant: CC1=[CH:5]C[CH2:6]1.C[C-]1[S+:1]2N[C:2]12[CH:3]=[O:4]
product: CC1=[C:2]([C@@H:3]([OH:4])[C@H:5]2C[CH:6]=C2C)N[S:1]1
bonds: broken S1-C2, C6-H7; formed C3-C5, O4-H7
reaction energy: -11.8 ± 0.8 kcal/mol
barrier: 34.3 ± 0.8 kcal/mol

reactant: C[C-]1[S+:1]2N[C:2]12[CH:3]=[O:4].C[C:5]1=C[CH2:6]C1
product: CC1=[C:2]([CH2:3][O:4][C:5]2(C)C=[CH:6]C2)N[S:1]1
bonds: broken S1-C2, C6-H7; formed C3-H7, O4-C5
reaction energy: -2.6 ± 0.8 kcal/mol
barrier: 43.9 ± 0.8 kcal/mol

reactant: C[C-]1[S+]2C1(C=O)[NH:1]2.C[C:2]1=[CH:3]CC1
product: C[C-]1[S+]2C1(C=O)[N:1]2[C:2]1(C)CC[CH2:3]1
bonds: broken N1-H4; formed N1-C2, H4-C3
reaction energy: -25.6 ± 0.8 kcal/mol
barrier: 55.7 ± 0.8 kcal/mol

reactant: C[C-]1[S+]2NC12[CH:1]=O.C[C:2]1=[CH:3]CC1
product: C[C-]1[S+]2NC12[C:1](=O)[CH:3]1CC[CH:2]1C
bonds: broken C1-H4; formed C1-C3, H4-C2
reaction energy: -32.4 ± 0.8 kcal/mol
barrier: 85.4 ± 0.8 kcal/mol

reactant: C/C(C#N)=C(\[SH:1])[CH:2]=[O:3]
product: C/C(C#N)=C1\[S:1][CH:2]1[OH:3]
bonds: broken S1-H4; formed S1-C2, O3-H4
reaction energy: 16.5 ± 0.6 kcal/mol
barrier: 32.7 ± 0.6 kcal/mol

reactant: C/[C:1](C#N)=C(\[SH:2])[CH:3]=[O:4]
product: C[C@@:1]1(C#N)C(=[S:2])[C@H:3]1[OH:4]
bonds: broken S2-H5; formed C1-C3, O4-H5
reaction energy: 35.7 ± 0.6 kcal/mol
barrier: 39.4 ± 0.6 kcal/mol

reactant: C/[C:1](C#N)=C(/C=[O:3])[SH:2]
product: C[C:1]1(C#N)/C(=C/[OH:3])[S:2]1
bonds: broken S2-H4; formed C1-S2, O3-H4
reaction energy: 22.0 ± 0.6 kcal/mol
barrier: 44.3 ± 2.1 kcal/mol

reactant: C/C(C#N)=[C:1](\[SH:2])[CH:3]=O
product: C/C(C#N)=[CH:1]\[S:2][CH:3]=O
bonds: broken C1-C3, S2-H4; formed C1-H4, S2-C3
reaction energy: -0.2 ± 0.6 kcal/mol
barrier: 57.5 ± 2.1 kcal/mol

reactant: C/[C:1](C#N)=C(/C=O)[SH:2]
product: C[CH:1](C#N)C(C=O)=[S:2]
bonds: broken S2-H3; formed C1-H3
reaction energy: 8.1 ± 0.6 kcal/mol
barrier: 69.2 ± 0.6 kcal/mol

reactant: C/C(C#[N:1])=C(/C=O)[SH:2]
product: CC(=C=[NH:1])C(C=O)=[S:2]
bonds: broken S2-H3; formed N1-H3
reaction energy: 20.8 ± 0.6 kcal/mol
barrier: 78.2 ± 0.6 kcal/mol

reactant: O=[C:1]([Br:2])[CH2:3]OB1C=C1
product: O=[C:1]=[CH:3]OB1C=C1.[BrH:2]
bonds: broken C1-Br2, C3-H4; formed Br2-H4
reaction energy: 39.7 ± 0.6 kcal/mol
barrier: 51.2 ± 0.6 kcal/mol

reactant: BrC(=[O:1])[CH2:2]O[B:3]1C=[CH:4]1
product: BrC1=[CH:2]O[B:3](C=[CH2:4])[O:1]1
bonds: broken C2-H5, B3-C4; formed O1-B3, C4-H5
reaction energy: -47.4 ± 0.6 kcal/mol
barrier: 59.1 ± 0.6 kcal/mol

reactant: O=[C:1]([Br:2])[CH2:3][O:4]B1C=C1
product: O=[C:1]([CH2:3][Br:2])[O:4]B1C=C1
bonds: broken C1-Br2, C3-O4; formed C1-O4, Br2-C3
reaction energy: -7.9 ± 0.6 kcal/mol
barrier: 61.2 ± 0.6 kcal/mol

reactant: O=[C:1]([Br:2])[CH2:3]OB1C=C1
product: C1=CB1O[CH2:3][Br:2].[O+]#[C-:1]
bonds: broken C1-Br2, C1-C3; formed Br2-C3
reaction energy: 9.1 ± 0.6 kcal/mol
barrier: 65.7 ± 0.7 kcal/mol

reactant: BrC(=[O:1])[CH2:2]OB1C=C1
product: Br/C([OH:1])=[CH:2]\OB1C=C1
bonds: broken C2-H3; formed O1-H3
reaction energy: 20.5 ± 0.6 kcal/mol
barrier: 78.2 ± 0.6 kcal/mol

reactant: Br[C:2](COB1[CH:3]=[CH:4]1)=[O:1]
product: Br[C@@:2]12COB3[C@@H:3]([O:1]1)[C@H:4]32
bonds: formed O1-C3, C2-C4
reaction energy: 56.6 ± 0.6 kcal/mol
barrier: 85.4 ± 0.6 kcal/mol

reactant: CS[S:3][SH:4].c1no[cH:2]c1[OH:1]
product: C1=NO[CH2:2]C1=[O:1].CS[SH:3]=[S:4]
bonds: broken O1-H5, S4-H6; formed C2-H6, H5-S3
reaction energy: 27.9 ± 0.7 kcal/mol
barrier: 32.3 ± 0.7 kcal/mol

reactant: CSS[SH:3].Oc1co[n:2][cH:1]1
product: CSS[S:3][CH:1]1C(O)=CO[NH:2]1
bonds: broken S3-H4; formed C1-S3, N2-H4
reaction energy: 4.9 ± 0.7 kcal/mol
barrier: 33.5 ± 0.7 kcal/mol

reactant: Oc1c[n:1]o[cH:2]1.SSS[CH3:3]
product: OC1=C[NH:1]O[CH:2]1[CH2:3]SSS
bonds: broken C3-H4; formed N1-H4, C2-C3
reaction energy: 5.1 ± 0.7 kcal/mol
barrier: 66.5 ± 0.7 kcal/mol